Computed reactions, easiest found (gas phase, electronic energies; products in contact)

# NC1=C(ON=S)SC1N
* N#[S+].NC1=C([O-])SC1N, barrier 33 ± 9 kJ/mol, energy change -81 ± 9 kJ/mol
* N/C=C(\N)C(=S)ON=S, barrier 50 ± 3 kJ/mol, energy change -69 ± 3 kJ/mol